[1,5] hydrogen shift, calculated barrier and reaction energy (gas phase, electronic energies; closed-shell steps only)

(barrier, reaction energy; kcal/mol)
CSC(C)=C=C=CCN | C=C(C#CCCN)SC | 64 ± 1 | -6 ± 1
CC/C=N\C(Cl)=C1CC1 | C/C=C/N=C(/Cl)C1CC1 | 31 ± 1 | -16 ± 1
C=C/C=C(\N)C(=O)/C=C1\CN1 | C/C=C\C(=N)C(=O)/C=C1\CN1 | 35 ± 1 | 6 ± 1
C=C(C=C1NCCN1)CC | CC/C(C)=C/C1=NCCN1 | 24 ± 1 | -10 ± 1
NC1=CNOCC1=O | NC1=C(O)CON=C1 | 79 ± 1 | 2 ± 1
N/C=C(/CCO)C(=S)Cl | N=C/C(CCO)=C(\S)Cl | 13 ± 1 | 12 ± 1
NCC1=C(O)CC=C1N | NCC1=C(N)CC=C1O | 37 ± 1 | 0 ± 1
CC#C/C=C\C1CC1 | CC=C=CC=C1CC1 | 58 ± 1 | 13 ± 1
CC1=C(N=O)C(C)(Cl)C1 | C=C1CC(C)(Cl)/C1=N/O | 27 ± 2 | -14 ± 2
CO/N=C1/CCC(O)=C1N=S | CONC1=C(N=S)C(O)=CC1 | 81 ± 2 | 3 ± 2